Hydrogen transfer between molecules, calculated barrier and reaction energy (electronic energies, gas phase; relative to the pair in contact; products in contact)

barrier, reaction energy in kcal/mol
O=CC1C=CCC1.[C-]#N | C#N.[O-]/C=C1\C=CCC1 | 11.5 ± 0.6 | 3.7 ± 0.6
C1=CC(c2ccco2)CC1.C[O-] | C1=CC(c2ccco2)C[CH-]1.CO | 13.7 ± 0.5 | 10.6 ± 0.6
BrC1C=CCC1.[O-]O | Br[C-]1C=CCC1.OO | 5.0 ± 0.6 | 2.8 ± 0.6
O=CC1C=CCC1.[OH-] | O.O=[C-]C1C=CCC1 | 7.5 ± 0.3 | 5.2 ± 0.3
C[Si](C)(C)C1C=CCC1.[OH-] | C[Si](C)(C)[C-]1C=CCC1.O | 4.3 ± 0.7 | -3.9 ± 0.7
CC#CC1C=CCC1.[OH-] | CC#CC1C=[C-]CC1.O | 6.2 ± 0.4 | 4.5 ± 0.4
ClCC1C=CCC1.[CH2-]C#N | CC#N.Cl[CH-]C1C=CCC1 | 19.2 ± 0.7 | 16.7 ± 0.7
C#CC1C=CCC1.C[O-] | C#CC1C=[C-]CC1.CO | 10.0 ± 0.4 | 9.4 ± 0.4
CC#CC1C=CCC1.[OH-] | CC#CC1[C-]=CCC1.O | 7.0 ± 0.4 | 4.5 ± 0.4
C1=CC(c2cccs2)CC1.C[O-] | C1=C(c2cccs2)CC[CH-]1.CO | 4.5 ± 0.8 | -9.7 ± 0.8
C[O-].O=[N+]([O-])C1C=CCC1 | C=O.[O-]N(O)C1C=CCC1 | 27.3 ± 0.7 | -5.8 ± 0.7
ClC1C=CCC1.[OH-] | ClC1C=[C-]CC1.O | 7.0 ± 0.5 | 4.6 ± 0.5
CC(C)C1C=CCC1.[OH-] | CC(C)[C-]1C=CCC1.O | 7.5 ± 0.4 | 3.7 ± 0.4
FC1C=CCC1.[OH-] | FC1[C-]=CCC1.O | 8.3 ± 0.5 | 5.4 ± 0.5
C#CC1C=CCC1.C[O-] | C#CC1[C-]=CCC1.CO | 10.4 ± 0.4 | 9.7 ± 0.4
CC(C)C1C=CCC1.[OH-] | CC(C)C1C=C[CH-]C1.O | 9.7 ± 0.4 | 6.7 ± 0.4
CS(=O)(=O)C1C=CCC1.C[O-] | C=S(=O)([O-])C1C=CCC1.CO | 2.2 ± 0.8 | -4.5 ± 0.8
ClCC1C=CCC1.[CH2-]C#N | CC#N.ClCC1[C-]=CCC1 | 25.8 ± 0.7 | 21.3 ± 0.7
C=CC1C=CCC1.[OH-] | O.[CH-]=CC1C=CCC1 | 13.7 ± 0.4 | 12.7 ± 0.4
C=C[O-].CC#CC1C=CCC1 | CC=O.C[C-]=C=C1C=CCC1 | 19.2 ± 0.5 | 9.6 ± 0.4